Computed reactions, easiest found (gas phase, no zero-point energy; products apart; closed-shell steps only; from a machine-learned potential, ±0.8 kcal/mol)

reactant: N/N=C(\N=C=O)C1=C(N)NC1
product: NC1=C(C2=N[NH2+]C([O-])=N2)CN1
barrier: 0 kcal/mol
reaction energy: -2 kcal/mol

reactant: N/N=C(\N=C=O)C1=C(N)NC1
product: C=C(C(=N)N)/C(N=C=O)=N/N
barrier: 28 kcal/mol
reaction energy: -18 kcal/mol

reactant: N/N=C(\N=C=O)C1=C(N)NC1
product: N=C1NCC1=C=NN.N=C=O
barrier: 33 kcal/mol
reaction energy: 31 kcal/mol

reactant: C=CC(Cl)(C(=N)O)C(C)(C)C
product: C=CC(Cl)(C(N)=O)C(C)(C)C
barrier: 33 kcal/mol
reaction energy: -14 kcal/mol

reactant: C=CC(Cl)(C(=N)O)C(C)(C)C
product: C/C=C(\Cl)C(C)(C)C.N=C=O
barrier: 49 kcal/mol
reaction energy: -3 kcal/mol

reactant: C=CC(Cl)(C(=N)O)C(C)(C)C
product: C[C@@H]1OC(=N)[C@@]1(Cl)C(C)(C)C
barrier: 62 kcal/mol
reaction energy: 1 kcal/mol

reactant: C=CC(Cl)(C(=N)O)C(C)(C)C
product: C=C=C(C(=N)O)C(C)(C)C.Cl
barrier: 66 kcal/mol
reaction energy: 24 kcal/mol

reactant: C=CC(Cl)(C(=N)O)C(C)(C)C
product: C=CC(Cl)(C#N)C(C)(C)C.O
barrier: 68 kcal/mol
reaction energy: 8 kcal/mol

reactant: C=CC(Cl)(C(=N)O)C(C)(C)C
product: C#C.CC(C)(C)/C(Cl)=C(\N)O
barrier: 77 kcal/mol
reaction energy: 47 kcal/mol

reactant: C=CC(Cl)(C(=N)O)C(C)(C)C
product: C=CC(Cl)C(C)(C)C.N=C=O
barrier: 88 kcal/mol
reaction energy: -1 kcal/mol

reactant: C=CC(=C=C=O)C(N)=O
product: C=CC(=C=C=O)C(=N)O
barrier: 47 kcal/mol
reaction energy: 14 kcal/mol

reactant: C=CC(=C=C=O)C(N)=O
product: C=CC#CC=O.N=C=O
barrier: 65 kcal/mol
reaction energy: 20 kcal/mol

reactant: C=CC(=C=C=O)C(N)=O
product: NC(=O)C1=CCOC#C1
barrier: 67 kcal/mol
reaction energy: 58 kcal/mol

reactant: C=CC(=C=C=O)C(N)=O
product: CC=C=C=C=O.N=C=O
barrier: 68 kcal/mol
reaction energy: 22 kcal/mol

reactant: CC(C)=C[C@@H](N)[C@H](C)Cl
product: C=C(C)/C=C/C(C)Cl.N
barrier: 57 kcal/mol
reaction energy: 12 kcal/mol

reactant: CC(C)=C[C@@H](N)[C@H](C)Cl
product: C/C=C(\N)C=C(C)C.Cl
barrier: 57 kcal/mol
reaction energy: 13 kcal/mol

reactant: CC(C)=C[C@@H](N)[C@H](C)Cl
product: C=CCl.CC(C)/C=C/N
barrier: 63 kcal/mol
reaction energy: 27 kcal/mol

reactant: CC(C)=C[C@@H](N)[C@H](C)Cl
product: CC(C)=CC([NH3+])[C-](C)Cl
barrier: 71 kcal/mol
reaction energy: 64 kcal/mol

reactant: CC(C)=C[C@@H](N)[C@H](C)Cl
product: CC(C)[C@H]1N[C@H]1[C@H](C)Cl
barrier: 83 kcal/mol
reaction energy: 10 kcal/mol